[1,5] hydrogen shift, calculated barrier and reaction energy (gas phase, electronic energies; closed-shell steps only)

(barrier, reaction energy; kcal/mol)
CP/C(C)=C1\SCCC1=O | C=C(PC)C1=C(O)CCS1 | 34 ± 1 | 11 ± 1
C/C=C(/N)N=C1CC1 | C=C/C(N)=N\C1CC1 | 28 ± 1 | -17 ± 1
C/N=C(\C#N)C[Si](C)(C)C | C=NC(=C=N)C[Si](C)(C)C | 58 ± 1 | 32 ± 1
CC#C/C(C)=N\C | C=C=C=C(C)NC | 80 ± 1 | 13 ± 1
C=C/C(C)=N\C | C=N/C(C)=C/C | 66 ± 2 | 1 ± 1
C/N=C(\C=O)Cc1cccs1 | C=N/C(=C\O)Cc1cccs1 | 36 ± 1 | -1 ± 1
C/N=C(/CC(F)F)C(=O)O | C=NC(CC(F)F)=C(O)O | 44 ± 1 | 13 ± 1
C/N=C(/CC(N)=O)C(N)=O | C=N/C(CC(N)=O)=C(/N)O | 41 ± 1 | 16 ± 1
CC#C/C(=C\CCO)CBr | CC=C=C(/C=C\CO)CBr | 52 ± 1 | 4 ± 1
OC1=C(S)CCN=C1 | OC1=CN=CCC1S | 47 ± 1 | 3 ± 1